Hydrogen transfer between molecules, calculated barrier and reaction energy (electronic energies, gas phase; relative to separate molecules; products in contact)

barrier, reaction energy in kcal/mol
- C/N=N/C1CO1.C=C(O)C(C)=S → C/C(O)=C(\C)[S-].C/N=N/C1C=[O+]1: 46.5 ± 2.2, 42.9 ± 2.2
- CC(C=N)C=S.OC1OC=NP1 → CC(C=N)C[S-].OC1OC=[N+]=P1: 33.3 ± 0.9, 22.0 ± 2.2
- C/C(N)=C(/O)S.Cc1coc(Cl)n1 → C/C(N)=C(/O)[S-].CC1=NC(Cl)[O+]=C1: 25.9 ± 0.9, 19.3 ± 2.2
- CCC(C)N=S.O=C1CNN1F → CCC(C)N[S-].O=C1CN=[N+]1F: 21.5 ± 2.2, 6.8 ± 2.2